Calculated relative energies of isomers, eV (gas phase, electronic energies; best shapes found; machine-learned potential)

CC(=O)N/C=N/N < C=C(O)N/C=N/N < C=C(O)/N=C/NN < C=C(O)[N-]CN=[NH2+]
0.00, 0.77 ± 0.02, 0.79 ± 0.02, 2.89 ± 0.09